Calculated relative energies of isomers, kcal/mol (electronic energies, gas phase; best shapes found; machine-learned potential)

CC(=C=O)N(/C=N/N)CN < CC#CON(/C=N/N)CN < CC#CON(/[C-]=N/[NH3+])CN
0.0, 63.7 ± 0.7, 111.1 ± 0.7

---

[SiH3]C1CC(C=S)=NN1 < N=C([SiH3])CC(=N)C=S < [SiH3]C1CC(=C=S)NN1 < [SiH2-]C1CC(C=S)=[NH+]N1
0.0, 0.6 ± 0.6, 25.4 ± 0.6, 45.1 ± 2.1

---

C/C=C/C(O)(Br)OCC < CCO/C(Br)=C\C(C)O < CCO[C@H](Br)[C@H]1O[C@@H]1C
0.0, 8.5 ± 0.6, 15.6 ± 0.6

---

CCOC1BO1 < BC(=O)OCC < BCCOC=O
0.0, 1.1 ± 0.4, 1.3 ± 0.4